Easiest calculated reactions found for CC(C)(C)CN=C=S, by partner (electronic energies, gas phase; relative to the pair in contact; products in contact; machine-learned potential, ±0.7 kcal/mol)

| partner | products | barrier (kcal/mol) | reaction energy (kcal/mol) |
|---|---|---|---|
| methanethiolate | CS/C([S-])=N\CC(C)(C)C | 5.9 | -21.2 |
| tert-butyl cation | C=C(C)C.CC(C)(C)CNC#[S+] | 6.1 | -3.6 |
| acetaldehyde enolate | C=CO/C([S-])=N\CC(C)(C)C | 8.5 | -7.0 |
| cyanide | CC(C)(C)C/N=C(/[S-])C#N | 10.7 | -13.7 |
| bromide | CC(C)(C)CBr.N#C[S-] | 34.0 | +7.3 |